Loss of hydrogen, calculated (gas phase, electronic energies; products apart; closed-shell steps only; machine-learned potential, ±0.5 kcal/mol)

(barrier, reaction energy; kcal/mol)
CC(C)(C)C=C=CO → CC(C)(C)C=C=C=O.[H][H]: 94, 27
C=C=CC(F)F → C#CC=C(F)F.[H][H]: 85, 40
NC=C=CC(F)(F)F → N=CC#CC(F)(F)F.[H][H]: 81, 41
O/C=C(/S)CO → O=C=C(S)CO.[H][H]: 93, 31
NCC(N)CBr → N=C(CN)CBr.[H][H]: 104, 30
OC=C=COC(F)(F)F → O=CC#COC(F)(F)F.[H][H]: 82, 40
CCC/N=C(\O)S → CC/C=N\C(=O)S.[H][H]: 52, 21
CC1CCN/C1=C\O → CC1CCN=C1C=O.[H][H]: 69, 19
C[BH2-][SH+]CCN → CBSCCN.[H][H]: 21, -7
C=C=CS → C#CC=S.[H][H]: 67, 36
CCC1=C(N)OCC1 → C/C=C1/CCOC1=N.[H][H]: 62, 24
CSC=C=CS → CSC#CC=S.[H][H]: 66, 33